Easiest reactions found, calculated (gas phase, no zero-point energy; products apart; closed-shell steps only; machine-learned potential)

Reactant: NCCCCCO
Product: C=CCCCN.O
Reaction energy: 47 ± 2 kJ/mol
Barrier: 300 ± 2 kJ/mol

Reactant: NCCCCCO
Product: C=CCCCO.N
Reaction energy: 56 ± 2 kJ/mol
Barrier: 306 ± 2 kJ/mol

Reactant: NCCCCCO
Product: C=N.CCCCO
Reaction energy: 87 ± 2 kJ/mol
Barrier: 359 ± 9 kJ/mol

Reactant: NCCCCCO
Product: C=O.CCCCN
Reaction energy: 75 ± 2 kJ/mol
Barrier: 387 ± 9 kJ/mol

Reactant: NCCCCCO
Product: CC(O)CCCN
Reaction energy: -17 ± 2 kJ/mol
Barrier: 419 ± 2 kJ/mol